Calculated reactions, lowest barriers found (electronic energies, gas phase; machine-learned potential)

Start: C=C1CCC(C)=C=CO1
  C#CC1(C)CCC(=O)C1   reaction energy -30.5 ± 0.4 kcal/mol; Ea = 33.1 ± 0.4 kcal/mol
  C=C1CCC2(C)OC=C12   reaction energy -7.0 ± 0.4 kcal/mol; Ea = 56.3 ± 0.4 kcal/mol
  C=C=CC/C(C)=C/C=O   reaction energy -11.2 ± 0.4 kcal/mol; Ea = 68.0 ± 0.4 kcal/mol
  C=[C-]/[O+]=C\C1=C(C)CC1   reaction energy 54.6 ± 2.0 kcal/mol; Ea = 86.0 ± 0.4 kcal/mol
  C=C=CCC(C)=C=CO   reaction energy 12.7 ± 0.4 kcal/mol; Ea = 86.0 ± 0.4 kcal/mol